[3+2] cycloaddition, calculated (gas phase, no zero-point energy; relative to separate molecules; closed-shell steps only)

barrier, reaction energy in kJ/mol
C=[O+][O-].O=C=O → O=C1OCOO1: 30 ± 1, -132 ± 1
O/C=N\CO.O=NC=C=NO → [O-][N+]1=C/C(=N\O)N(CO)C1O: 45 ± 3, -248 ± 3
C=[N+](C)[O-].O=C=O → CN1COC(=O)O1: 97 ± 2, -6 ± 2
C=[N+]=[N-].O=C=O → O=C1CN=NO1: 106 ± 2, +80 ± 2
C#COPCF.O=CSC#CBr → O=CS1#CC(Br)=C(OPCF)C=1: 122 ± 4, -112 ± 4
C=C=NCCl.CNC1=C(N)C1 → C[NH+]1/C(=N\CCl)CC2(N)C[C-]12: 135 ± 4, -51 ± 3
CN=[N+]=[N-].O=C=O → Cn1nnoc1=O: 143 ± 2, +66 ± 2
C=[N+]=[N-].O=C=O → O=C1N=NCO1: 186 ± 2, +15 ± 2
CN=[N+]=[N-].O=C=O → Cn1nnc(=O)o1: 244 ± 2, +150 ± 2
O=C=O.[N-]=[N+]=N → O=c1nn[nH]o1: 278 ± 2, +181 ± 2